Calculated reactions, lowest barriers found (gas phase, electronic energies; products apart; from a machine-learned potential, ±3 kJ/mol)

[N-]=[N+]=NC(=O)CF

| product | reaction energy (kJ/mol) | barrier (kJ/mol) | kind |
|---|---|---|---|
| FCc1nnno1 | 62 | 81 | ring closure (ring of 5) |
| N#N.O=C=NCF | -246 | 122 | loss of nitrogen |
| O=C=CF.[N-]=[N+]=N | 194 | 306 |  |
| [N-]=[N+]=N/C(O)=C\F | 94 | 307 | [1,3] hydrogen shift |

---

CS(=O)CC(=O)N=[N+]=[N-]

| product | reaction energy (kJ/mol) | barrier (kJ/mol) | kind |
|---|---|---|---|
| CS(=O)Cc1nnno1 | 58 | 80 | ring closure (ring of 5) |
| CS(=O)CN=C=O.N#N | -229 | 114 | loss of nitrogen |
| CS1(=O)=NN=NC(=O)C1 | 160 | 203 | ring closure (ring of 6) |
| [CH2-][S+](O)CC(=O)N=[N+]=[N-] | 120 | 221 | [1,3] hydrogen shift |
| CS(=O)C=C=O.[N-]=[N+]=N | 138 | 236 |  |

---

[N-]=[N+]=NC(=O)Cc1ccncc1

| product | reaction energy (kJ/mol) | barrier (kJ/mol) | kind |
|---|---|---|---|
| c1cc(Cc2nnno2)ccn1 | 57 | 77 | ring closure (ring of 5) |
| N#N.O=C=NCc1ccncc1 | -217 | 113 | loss of nitrogen |
| O=C=Cc1ccncc1.[N-]=[N+]=N | 129 | 253 |  |

---

C#CCC(=O)N=[N+]=[N-]

| product | reaction energy (kJ/mol) | barrier (kJ/mol) | kind |
|---|---|---|---|
| C#CCc1nnno1 | 58 | 81 | ring closure (ring of 5) |
| C#CCN=C=O.N#N | -218 | 118 | loss of nitrogen |
| C#CC=C=O.[N-]=[N+]=N | 131 | 257 |  |

---

[N-]=[N+]=NC(=O)CCl

| product | reaction energy (kJ/mol) | barrier (kJ/mol) | kind |
|---|---|---|---|
| ClCc1nnno1 | 58 | 79 | ring closure (ring of 5) |
| N#N.O=C=NCCl | -233 | 118 | loss of nitrogen |
| O=C=CCl.[N-]=[N+]=N | 162 | 278 |  |
| O=C=N/N=N\CCl | 70 | 303 | [1,4] shift of a group |

---

CC#CCC(=O)N=[N+]=[N-]

| product | reaction energy (kJ/mol) | barrier (kJ/mol) | kind |
|---|---|---|---|
| CC#CCc1nnno1 | 56 | 80 | ring closure (ring of 5) |
| CC#CCN=C=O.N#N | -220 | 117 | loss of nitrogen |
| CC#CC=C=O.[N-]=[N+]=N | 133 | 254 |  |
| CC1=C=CC(N=[N+]=[N-])O1 | 216 | 338 |  |